Calculated reactions, lowest barriers found (gas phase, no zero-point energy; products apart; ±0.5 kcal/mol)

# B/C(CO)=C(/C)O
* BC(CO)C(C)=O, barrier 44.4 kcal/mol; ΔE +1.0 kcal/mol
* B/C=C(/C)O.C=O, barrier 77.6 kcal/mol; ΔE +17.6 kcal/mol
* [BH2-]=C(CO)C(=C)[OH2+], barrier 81.9 kcal/mol; ΔE +55.9 kcal/mol
* BC(=C=O)CO.C, barrier 86.2 kcal/mol; ΔE +7.9 kcal/mol